Calculated reactions (gas phase, electronic energies; relative to separate molecules; closed-shell steps only)

C[C:1](=O)[O:2][C:3]1(C)C[O:4]1>>C[C:1](=O)[O:4]C[C:3](C)=[O:2]
broken C1–O2, C3–O4; formed C1–O4
activation energy 39 ± 1 kcal/mol

CC(=O)O[C:1]1(C)[CH2:2][O:3]1>>CC(=O)O[CH:1](C)[CH:2]=[O:3]
broken C1–O3, C2–H4; formed C1–H4
activation energy 59 ± 1 kcal/mol

CC(=O)[O:1][C:2]1([CH3:3])CO1>>C1O[C:2]1=[CH2:3].CC(=O)[OH:1]
broken O1–C2, C3–H4; formed O1–H4
activation energy 62 ± 1 kcal/mol

CC(=O)O[C:1]1([CH3:2])C[O:3]1>>CC(=O)O[C:1](C[OH:3])=[CH2:2]
broken C1–O3, C2–H4; formed O3–H4
activation energy 65 ± 1 kcal/mol

CC1(OC([CH3:1])=[O:2])CO1>>CC1(OC(=[CH2:1])[OH:2])CO1
broken C1–H3; formed O2–H3
activation energy 78 ± 1 kcal/mol

CC/C([CH2:1]F)=[N:2]\C>>CC/C(=[CH:1]\F)[NH:2]C
broken C1–H3; formed N2–H3
activation energy 63 ± 1 kcal/mol

FC/C(=N/[CH3:3])[CH2:2][CH3:1]>>FCC(N=[CH2:3])=[CH2:2].[CH4:1]
broken C1–C2, C3–H4; formed C1–H4
activation energy 83 ± 1 kcal/mol

CC/C(=N\[CH3:3])[CH2:1][F:2]>>CCC(N=[CH2:3])=[CH2:1].[FH:2]
broken C1–F2, C3–H4; formed F2–H4
activation energy 86 ± 1 kcal/mol

C/[N:3]=[C:2](/CF)C[CH3:1]>>C[NH:3][C:2]1(CF)C[CH2:1]1
broken C1–H4; formed C1–C2, N3–H4
activation energy 94 ± 2 kcal/mol

CO[C:3](F)([OH:4])[Br:5].ClC1NN[C:2]1=[CH2:1]>>CO[C:3](F)=[O:4].Cl[C@@H]1NN[C@@:2]1([CH3:1])[Br:5]
broken C3–Br5, O4–H6; formed C1–H6, C2–Br5
activation energy 19 ± 1 kcal/mol

C=[C:1]1NN[CH:2]1Cl.CO[C:3](F)([OH:4])[Br:5]>>C=[CH:1]NN[CH:2](Cl)[Br:5].CO[C:3](F)=[O:4]
broken C1–C2, C3–Br5, O4–H6; formed C1–H6, C2–Br5
activation energy 49 ± 1 kcal/mol